Isomers, calculated energies in kcal/mol (gas phase, electronic energies; best shapes found; ±0.6 kcal/mol)

C/C=C\C(=N)P(N)O ≈ C=C/C=C(\N)P(N)O < C/C=C\C1(N)NP1O < NP(O)C1(N)C=CC1 < C=CCC1(N)NP1O
0, 0, 14, 15, 20

---

C=COC(=O)CCC(=O)O < C=COC1(O)CCC(=O)O1 < CC1OC(=O)CC=C(O)O1 < C=COC(=O)CC=C(O)O < C=COC1(O)CC=C(O)O1 < C=COC1=CCC(O)(O)O1
0, 11, 15, 25, 35, 36

---

N/N=C\c1ccc(F)cc1 < N=N/C=C1/C=CC(F)=CC1 < NN[C]c1ccc(F)cc1
0, 31, 39

---

NC(=O)/C=C/Cl < N/C(C=O)=C\Cl < N[C@]12O[C@H]1[C@H]2Cl
0, 11, 74

---

C=N[Si](C)(C)N < C[SiH]1CNCN1 < C=NC[SiH](C)N
0, 25, 27

---

C/N=C1/CC=C(C)C1=O < C=NC1CC=C(C)C1=O < C=NC1=C(O)C(C)=CC1 < C=NC1=CCC(C)=C1O < C=NC1C=CC(C)=C1O
0, 2, 6, 11, 19